Computed reactions, easiest found (gas phase, no zero-point energy; products apart; closed-shell steps only; from a machine-learned potential)

reaction, barrier, reaction energy (eV)
OC1=C=C(O)[S+]2C[BH-]2C1>>OC(=C=C=[OH+])C[BH-]1CS1,1.09 ± 0.03,1.04 ± 0.03
O=C1BCCN1>>N=CC[BH2-]C#[O+],1.65 ± 0.02,0.36 ± 0.02
O=C1BCCN1>>B=CCNC=O,1.90 ± 0.02,1.71 ± 0.02
O=C1BCCN1>>OC1=NCCB1,2.00 ± 0.02,0.23 ± 0.02
O=C1BCCN1>>OC1=BCCN1,3.78 ± 0.02,2.82 ± 0.09
C[C@H](O)[C@@](C)(O)C(N)=O>>C[C@H](O)[C@@]1(C)O[C@@]1(N)O,1.99 ± 0.03,1.34 ± 0.03
C[C@H](O)[C@@](C)(O)C(N)=O>>C[C@H](O)[C@@](C)(O)C(=N)O,2.15 ± 0.03,0.68 ± 0.03
C[C@H](O)[C@@](C)(O)C(N)=O>>CC(=O)C(C)O.N.[C-]#[O+],2.63 ± 0.03,1.23 ± 0.03
C[C@H](O)[C@@](C)(O)C(N)=O>>C=CC(C)(O)C(N)=O.O,3.22 ± 0.03,0.83 ± 0.03
C[C@H](O)[C@@](C)(O)C(N)=O>>CC(=O)C(N)=O.CCO,4.36 ± 0.03,0.82 ± 0.03
C[C@H]1[SiH2]C[C@@H]1CN>>CC[SiH2]C/C=C\N,2.84 ± 0.09,-0.29 ± 0.02